[R]c1ccco1 with hydroxyborane (addition): computed barriers against R (gas phase, electronic energies; relative to separate molecules; lowest routes found; ±3 kJ/mol)

R = dimethylphosphino: BO.CP(C)c1ccco1 → CP(C)C1=CC(BO)CO1

| R | barrier (kJ/mol) | reaction energy (kJ/mol) |
|---|---|---|
| propynyl | 110 | -55 |
| fluoro | 109 | -73 |
| H | 114 | -56 |
| chloro | 118 | -66 |
| chloromethyl | 119 | -62 |
| dimethylphosphino | 112 | -59 |
| 2-furyl | 116 | -62 |